Computed reactions and their energies (gas phase, electronic energies; products apart; closed-shell steps only; ±0.6 kcal/mol)

CC(C)(C)C[CH2:1][CH2:2][Cl:3]>>CC(C)(C)C[CH:1]=[CH2:2].[ClH:3]
broken C1-H4, C2-Cl3; formed Cl3-H4
reaction energy 18.4 kcal/mol

CC(C)(C)[CH2:1]C[CH2:2][Cl:3]>>CC(C)(C)[CH:1]1C[CH2:2]1.[ClH:3]
broken C1-H4, C2-Cl3; formed C1-C2, Cl3-H4
reaction energy 24.8 kcal/mol

CC(C)(C)[CH2:1][CH2:2][CH2:3]Cl>>CC(C)(C)[CH:1]=[CH2:2].Cl[CH3:3]
broken C1-H4, C2-C3; formed C3-H4
reaction energy 24.9 kcal/mol

CC(C)(C)C[CH2:1][CH2:2]Cl>>CC(C)(C)C/[CH:1]=[CH:2]\Cl.[H:3][H:4]
broken C1-H3, C2-H4; formed H3-H4
reaction energy 35.2 kcal/mol